Isomers, calculated energies in kcal/mol (electronic energies, gas phase; best shapes found; from a machine-learned potential)

BrC1CPSC1 < C/C(Br)=C/SP < C=C(Br)CSP
0, 22 ± 1, 24 ± 1

---

C=N/C=C/CC < C=NC/C=C/C < C=CC1CN1C < C[C@H]1CN2C[C@@H]12 < C=[NH+][CH-]/C=C/C
0, 4 ± 1, 18 ± 1, 21 ± 1, 26 ± 1

---

CC1CC=C[SiH2]C1 < C=C1CC(C)C[SiH2]1 < C#CCC(C)C[SiH3]
0, 6 ± 1, 40 ± 1

---

COC1(CS)CC=NS1 < CO[C@]12CS[C@H](C1)NS2 < CC(CC(=O)CS)N=S < CO/C(=C\S)C/C=N\S
0, 1 ± 1, 17 ± 2, 24 ± 1